Isomers by computed energy, kJ/mol (electronic energies, gas phase; best shapes found; ±2 kJ/mol)

CB(C)SC(C)c1cccs1 < CB(C)SCCc1cccs1 < C[BH-](C)[S+]1CC1c1cccs1
0, 1, 172

C=C1CCC(N)=C1C < C=C1C(=N)CCC1C < C=CC1CCC(=N)C1 < C=C1[C@@H]2CC[C@@]1(N)C2 < C=C1C(=N)CC1CC
0, 19, 35, 107, 112